Calculated relative energies of isomers, kcal/mol (gas phase, no zero-point energy; best shapes found)

C=C(C=S)/N=C/N < N=CCC(=N)C=S < NC1=N/C(=C/S)C1 < NC1CC(C=S)=N1 < NC1CC(=C=S)N1 < NC1C=C(C=[SH+])[N-]1
0.0, 5.3 ± 0.5, 5.7 ± 0.5, 13.5 ± 0.5, 25.0 ± 0.5, 67.4 ± 2.1

C=CC(C)(CN=N)OO < C[C@@H]1N([NH+]=O)C[C@]1(C)[O-] < C[C@@H]1N2C[C@]1(C)OON2
0.0, 9.3 ± 0.7, 30.0 ± 0.7

CC[C@@H](F)[C@@H](C=O)C(=N)O < CCC(F)/C=C(O)/N=C/O < CCC(F)/C=C(O)\N=C/O < CC[C@@H](F)[C@@H]1C(O)=N[C@H]1O
0.0, 2.1 ± 0.7, 4.8 ± 0.7, 10.5 ± 0.7

CC1CC(=O)OC(F)=C1CO < C/C(CC=O)=C(\CO)C(=O)F < C[C@@H](C=C=O)[C@@H](CO)C(=O)F < C[C@@H](C=C=O)[C@H](CO)C(=O)F < C[C@@]12C[C@]1(O)OC(F)=C2CO
0.0, 5.8 ± 0.8, 6.6 ± 0.8, 7.0 ± 0.8, 34.1 ± 0.8

NC(=O)COB(O)O < NC1(O)COB(O)O1 < N=C(O)COB(O)O < N/C(O)=C\OB(O)O
0.0, 10.5 ± 0.6, 13.1 ± 0.6, 23.5 ± 0.6

O=C(S)/C=C/CO < O=C/C(S)=C\CO < OC/C=C(/O)C=S < O=C1[C@@H](S)[C@@H]1CO
0.0, 9.9 ± 0.5, 10.6 ± 0.5, 32.0 ± 0.5

C=C=C1NP(O)CC1CC < C=C1CC(CC)=C1NPO < C=C=C(NPO)C(=C)CC
0.0, 15.0 ± 0.7, 22.5 ± 0.7

C/C(F)=N\CC=N < C[C@@]1(F)N[C@@H]1C=N < C/C(F)=[NH+]\[CH-]C=N
0.0, 13.2 ± 0.5, 25.8 ± 0.5

C=NC(=N)CO < CN=C=NCO < CN1N=C1CO
0.0, 1.9 ± 0.4, 50.4 ± 0.4

C=CC(N)(C=N)C(C)(C)OC < C=C[C@@]1(C(C)(C)OC)N[C@H]1N < C=[C-]C([NH3+])(C=N)C(C)(C)OC
0.0, 10.0 ± 0.8, 58.6 ± 0.8